Easiest reactions found, calculated (gas phase, electronic energies; products apart)

Reactions of C=C1CCC1(CC)CBr

| product | reaction energy (kJ/mol) | barrier (kJ/mol) | kind |
|---|---|---|---|
| C=C1CCC(Br)(CC)C1 | -92 ± 3 | 200 ± 3 |  |
| C=C.CC1=C(CBr)CC1 | 111 ± 3 | 263 ± 3 | loss of ethylene |
| C#CCCC(CC)CBr | 47 ± 3 | 342 ± 9 |  |
| C#CC(CC)(CC)CBr | 41 ± 3 | 437 ± 3 |  |

Reactions of CC[C@]12C=CO[C@H]1OC2

| product | reaction energy (kJ/mol) | barrier (kJ/mol) | kind |
|---|---|---|---|
| C=O.CCc1ccoc1 | 5 ± 2 | 226 ± 2 | retro-[2+2] cycloaddition |
| C=C(/C=C\OC=O)CC | -54 ± 2 | 254 ± 2 |  |
| CCC1=COCC1C=O | -47 ± 2 | 354 ± 2 |  |